Calculated reactions, lowest barriers found (gas phase, no zero-point energy; products apart)

O=C=N/C(SC#CCl)=C(/Cl)Br

| product | barrier (kJ/mol) | reaction energy (kJ/mol) |
|---|---|---|
| [O-]C1=N/C(=C(/Cl)Br)[S+]=C=C1Cl | 121 ± 3 | 105 ± 9 |
| O=C1N=C(SC#CCl)C1(Cl)Br | 172 ± 3 | 61 ± 3 |
| O=C1/C(=C(/Cl)Br)N1C(Cl)=C=S | 350 ± 3 | 153 ± 3 |

* * *

B/C(CNO)=C(\C)O

| product | barrier (kJ/mol) | reaction energy (kJ/mol) |
|---|---|---|
| B/C(C[NH2+]O)=C(\C)[O-] | 57 ± 2 | 32 ± 2 |
| B/C(C=N)=C(\C)O.O | 290 ± 2 | -151 ± 2 |